Isomers, calculated energies in kcal/mol (gas phase, electronic energies; best shapes found; from a machine-learned potential, ±0.8 kcal/mol)

CCCC(C=O)(CN)C(N)=S < CCC[C@@]1(CN)C(=N)S[C@H]1O < CCCC(C=O)(CN)C(=N)S
0.0, 13.9, 14.1

CO[C@@]1(CCl)NC(=O)S[C@@H]1O < CO[C@@]1(CCl)NC(=O)O[C@H]1S < CO[C@@](CCl)(N=C=O)[C@@H](O)S
0.0, 1.6, 14.8